Calculated relative energies of isomers, eV (electronic energies, gas phase; best shapes found; machine-learned potential)

CCSCc1cn[nH]c1C  0.00
CCSCc1cnn(C)c1  0.28 ± 0.03
CCSCC1C=NN=C1C  1.02 ± 0.03
CCSCC1=CN=NC1C  1.16 ± 0.03
CCSCC1(C)C=NN=C1  1.22 ± 0.03

---

Clc1oc[c-][s+]1  0.00
O=CC1=C(Cl)S1  0.01 ± 0.02
[S-]C1=C[O+]=C1Cl  1.33 ± 0.09
ClC12OC=C1S2  1.97 ± 0.02

---

CNC1(N)CCC=C1C  0.00
C/C=C/CCC(=N)NC  0.11 ± 0.03
CN1[C@]2(C)CCC[C@]12N  0.47 ± 0.03

---

CNC(C)C(=O)OC  0.00
CO/C([O-])=C/[NH+](C)C  1.63 ± 0.02
CNC=C(OC)OC  1.79 ± 0.02

---

CC1=PCCCO1  0.00
CC(C=O)P1CC1  0.25 ± 0.02
C=C(CO)P1CC1  0.81 ± 0.02
CC1(P2CC2)CO1  1.15 ± 0.02
CC1(P2CC2)[CH-][OH+]1  3.99 ± 0.02

---

O=NOCOC(=O)OCC(F)F  0.00
O=C(OCC(F)F)OC[N+](=O)[O-]  0.11 ± 0.04
O=C(O/C=[N+](\[O-])O)OCC(F)F  0.90 ± 0.04

---

NNC(N)C(=O)C=C=C=O  0.00
NNC(N)C(=O)C#CC=O  0.09 ± 0.03
NNC(N)C(O)=C=C=C=O  0.71 ± 0.03
N[C@@H]1[C@@H](O)C#CC(=O)N1N  0.79 ± 0.03
N[N-]C([NH3+])C(O)=C=C=C=O  2.26 ± 0.03

---

C=C[C@@H](C)N[C@](S)(C#N)CC  0.00
CC[C@@](S)(C#N)N1[C@H](C)[C@H]1C  0.33 ± 0.03
C=C[C@@H](C)[NH2+][C@]([S-])(C#N)CC  0.69 ± 0.03

---

C=C(CN)[SiH2]N=O  0.00
C=C(CN)/[SiH]=[NH+]\[O-]  0.01 ± 0.09
C=C(CN)/[SiH]=[NH+]/[O-]  0.04 ± 0.09
C=C(C=[NH2+])[SiH2]N[O-]  0.29 ± 0.09

---

CSC(=S)CCCl  0.00
S=C(CS)CCCl  0.34 ± 0.02
SC1(CCCl)CS1  0.44 ± 0.02
SC/C(S)=C\CCl  0.50 ± 0.02
[S-]CC(=[SH+])CCCl  2.33 ± 0.09